Calculated reactions, lowest barriers found (electronic energies, gas phase; relative to separate molecules; products apart, ions in contact; closed-shell steps only)

**C#C/C=C1/CN1.CC(Br)C=O**
- C#C[C@@H](C1=NC1)[C@H](O)[C@H](C)Br: activation energy 83 ± 3 kJ/mol; reaction energy -78 ± 3 kJ/mol  (addition)
- C[C@@H](Br)[C@H]1C=C=C[C@@]2(CN2)O1: activation energy 98 ± 3 kJ/mol; reaction energy -41 ± 3 kJ/mol  ([4+2] cycloaddition)
- C[C@@H](Br)[C@@H]1C=C=C[C@@]2(CN2)O1: activation energy 106 ± 3 kJ/mol; reaction energy -41 ± 3 kJ/mol  ([4+2] cycloaddition)
- C[C@@H](Br)[C@H]1OC=C=C[C@@]12CN2: activation energy 141 ± 3 kJ/mol; reaction energy -30 ± 3 kJ/mol  ([4+2] cycloaddition)
- C[C@@H](Br)[C@@H]1OC=C=C[C@]12CN2: activation energy 153 ± 3 kJ/mol; reaction energy -32 ± 3 kJ/mol  ([4+2] cycloaddition)
- C#C[C@@H](C1=CN1)[C@H](O)[C@H](C)Br: activation energy 185 ± 3 kJ/mol; reaction energy +64 ± 3 kJ/mol  (addition)

* * *

**C=CCC(=C)CCC**
- C=C.C=CCC(=C)C: activation energy 250 ± 1 kJ/mol; reaction energy +105 ± 1 kJ/mol  (loss of ethylene)
- CCC=C1CCCC1: activation energy 274 ± 8 kJ/mol; reaction energy -71 ± 1 kJ/mol
- C#CCCC.C=CC: activation energy 293 ± 1 kJ/mol; reaction energy +147 ± 1 kJ/mol  (loss of propene)
- CCCC1=CCCC1: activation energy 437 ± 2 kJ/mol; reaction energy -79 ± 1 kJ/mol

* * *

**CC(=O)O/C([O-])=C/S**
- C=C([O-])O.O=C=CS: activation energy 274 ± 2 kJ/mol; reaction energy +155 ± 2 kJ/mol

* * *

**C=CNOC(=C)F**
- N=CCCC(=O)F: activation energy 39 ± 2 kJ/mol; reaction energy -300 ± 2 kJ/mol  ([3,3] sigmatropic shift)
- C=CNCC(=O)F: activation energy 73 ± 9 kJ/mol; reaction energy -256 ± 2 kJ/mol  ([1,3] shift of a group)

* * *

**C=C(COC)B1CN1**
- C=C=C.COB1CN1: activation energy 168 ± 2 kJ/mol; reaction energy +24 ± 2 kJ/mol
- C=C(B=NC)COC: activation energy 180 ± 2 kJ/mol; reaction energy -78 ± 2 kJ/mol
- C=C(C)B1CN1.C=O: activation energy 195 ± 2 kJ/mol; reaction energy +32 ± 2 kJ/mol  (loss of formaldehyde)
- C=[NH+][BH-]1COCC1=C: activation energy 206 ± 2 kJ/mol; reaction energy -31 ± 2 kJ/mol
- C=C(COC)[BH-]1C=[NH+]1: activation energy 278 ± 2 kJ/mol; reaction energy +82 ± 2 kJ/mol  ([1,2] hydrogen shift)
- C=NBC(=C)COC: activation energy 329 ± 9 kJ/mol; reaction energy -46 ± 2 kJ/mol

* * *

**O=C1NCC(Cl)CN1**
- OC1=NCC(Cl)CN1: activation energy 190 ± 2 kJ/mol; reaction energy +53 ± 2 kJ/mol  ([1,3] hydrogen shift)
- Cl.O=C1NC=CCN1: activation energy 254 ± 2 kJ/mol; reaction energy +58 ± 2 kJ/mol  (loss of hydrogen chloride)
- O=C1NCCC(Cl)N1: activation energy 265 ± 2 kJ/mol; reaction energy -19 ± 2 kJ/mol
- O=C1NC[C-](Cl)C[NH2+]1: activation energy 322 ± 2 kJ/mol; reaction energy +313 ± 2 kJ/mol  (hydrogen shift)
- NCC(Cl)CN=C=O: activation energy 334 ± 2 kJ/mol; reaction energy +80 ± 2 kJ/mol
- O[C@@]12NC[C@@H](Cl)[C@@H]1N2: activation energy 428 ± 2 kJ/mol; reaction energy +195 ± 2 kJ/mol
- C=NC(=O)NCCCl: activation energy 500 ± 2 kJ/mol; reaction energy +84 ± 2 kJ/mol